Calculated reactions, lowest barriers found (electronic energies, gas phase; reactants and products apart; closed-shell steps only)

CC1=NC(C)(F)OC(=O)S1
- CC(=S)/N=C(/C)F.O=C=O: barrier 97 ± 3 kJ/mol, ΔE = 0 ± 3 kJ/mol  (retro-[4+2] cycloaddition)
- CC(=O)/N=C(/C)SC(=O)F: barrier 187 ± 3 kJ/mol, ΔE = +39 ± 3 kJ/mol
- CC1=NC(C)(F)SC(=O)O1: barrier 233 ± 3 kJ/mol, ΔE = +17 ± 3 kJ/mol  ([1,3] shift of a group)
- C=C1N=C(C)OC(=O)S1.F: barrier 279 ± 3 kJ/mol, ΔE = +75 ± 3 kJ/mol  (loss of hydrogen fluoride)
- C=C1NC(C)(F)OC(=O)S1: barrier 284 ± 3 kJ/mol, ΔE = +38 ± 3 kJ/mol  ([1,3] hydrogen shift)
CC1[BH2-][NH2+]O1.NC(=O)CCl
- CC1[BH2-][NH+](C(N)(O)CCl)O1: barrier 175 ± 3 kJ/mol, ΔE = -8 ± 3 kJ/mol  (addition)
- C[C@H]1O[NH2+][BH2-]O[C@@]1(N)CCl: barrier 247 ± 3 kJ/mol, ΔE = -118 ± 3 kJ/mol
- CC1O[NH2+][BH-]1O.N[C]CCl: barrier 393 ± 3 kJ/mol, ΔE = +73 ± 3 kJ/mol
C=CC(CN)SCC
- C/C=C/CN.CC=S: barrier 168 ± 2 kJ/mol, ΔE = +87 ± 2 kJ/mol
- C/C=C\SCC.C=N: barrier 213 ± 2 kJ/mol, ΔE = +86 ± 2 kJ/mol
- C/C=C/SCC.C=N: barrier 225 ± 2 kJ/mol, ΔE = +88 ± 2 kJ/mol
- C[C@H]1CCS[C@@H]1CN: barrier 385 ± 2 kJ/mol, ΔE = -88 ± 2 kJ/mol
C=C(C)OCC#CN
- C=C=C(N)CC(C)=O: barrier 128 ± 2 kJ/mol, ΔE = -105 ± 2 kJ/mol  ([3,3] sigmatropic shift)
- C=C(C)O.C=C=C=N: barrier 273 ± 2 kJ/mol, ΔE = +67 ± 2 kJ/mol
- C=C(C)OCC=C=N: barrier 331 ± 2 kJ/mol, ΔE = -46 ± 2 kJ/mol
NC#CC#CF.NC(C=O)C=S
- NC1=C=C=C(F)[C@H]([C@@H](N)C=O)S1: barrier 37 ± 4 kJ/mol, ΔE = -133 ± 4 kJ/mol  ([4+2] cycloaddition)
C=CC(C)/C(Cl)=C/O
- C[C@H]1[C@H](C)C1(Cl)C=O: barrier 256 ± 2 kJ/mol, ΔE = -11 ± 2 kJ/mol
- C[C@H]1[C@@H](C)[C@]1(Cl)C=O: barrier 258 ± 2 kJ/mol, ΔE = -12 ± 2 kJ/mol
- C=CC(C)=C=CO.Cl: barrier 274 ± 2 kJ/mol, ΔE = +124 ± 2 kJ/mol  (loss of hydrogen chloride)
- C=C[C@H](C)[C@@H](Cl)C=O: barrier 306 ± 2 kJ/mol, ΔE = -16 ± 2 kJ/mol  ([1,3] hydrogen shift)
- C#C.C/C=C(\Cl)CO: barrier 313 ± 2 kJ/mol, ΔE = +178 ± 2 kJ/mol  (loss of acetylene)
- C[C@H]1C[C@@H]1/C(Cl)=C/O: barrier 355 ± 9 kJ/mol, ΔE = +16 ± 2 kJ/mol
C[C@H](N)[C@@]1(SN)CC1=O
- CC(N)C(=S)CC(N)=O: barrier 125 ± 3 kJ/mol, ΔE = -201 ± 3 kJ/mol
- CC=N.NSC1=C(O)C1: barrier 201 ± 3 kJ/mol, ΔE = +179 ± 3 kJ/mol
- C[C@@H]1N[C@]2(O)C[C@]12SN: barrier 208 ± 3 kJ/mol, ΔE = +18 ± 3 kJ/mol
- CC(N)C(=S)C(=O)CN: barrier 227 ± 9 kJ/mol, ΔE = -112 ± 3 kJ/mol
- CC(N)/C(=C/C=O)SN: barrier 304 ± 3 kJ/mol, ΔE = -75 ± 3 kJ/mol
B[C@H]1C(=O)NC(=O)[C@@H]1F
- BC1=CC(=O)NC1=O.F: barrier 211 ± 3 kJ/mol, ΔE = +20 ± 3 kJ/mol  (loss of hydrogen fluoride)
- B[C@H]1C(=O)N=C(O)[C@@H]1F: barrier 233 ± 3 kJ/mol, ΔE = +64 ± 3 kJ/mol  ([1,3] hydrogen shift)
- O=C1C(F)C2[BH-]3[NH+]1C32O: barrier 391 ± 9 kJ/mol, ΔE = +151 ± 3 kJ/mol
- OC1=[NH+][C-]2OB[C@@H]1[C@H]2F: barrier 429 ± 9 kJ/mol, ΔE = +178 ± 3 kJ/mol